Easiest reactions found, calculated (electronic energies, gas phase; products apart, ions in contact; closed-shell steps only; machine-learned potential)

reactant: C=C1CC1(Br)NC
product: C=C1C/C1=[NH+]\C.[Br-]
barrier: 26.6 ± 0.5 kcal/mol
reaction energy: 13.9 ± 0.5 kcal/mol

reactant: C=C1CC1(Br)NC
product: Br.C=C1C=C1NC
barrier: 32.1 ± 0.5 kcal/mol
reaction energy: 29.7 ± 0.6 kcal/mol

reactant: C=C1CC(CON)=NC(C)C1
product: C=C(CON)/N=C/C.C=C=C
barrier: 79.3 ± 0.8 kcal/mol
reaction energy: 57.4 ± 0.8 kcal/mol

reactant: CB1C(=S)C[C@@H](C)[C@@H]1C
product: C=CC(C)CC(=S)BC
barrier: 27.9 ± 0.6 kcal/mol
reaction energy: 21.9 ± 0.6 kcal/mol

reactant: CB1C(=S)C[C@@H](C)[C@@H]1C
product: CBC(=S)C/C(C)=C/C
barrier: 36.5 ± 0.6 kcal/mol
reaction energy: 19.6 ± 0.6 kcal/mol

reactant: CB1C(=S)C[C@@H](C)[C@@H]1C
product: CB1[C@@H](C)[C@H]2C[C@]1(S)C2
barrier: 75.8 ± 0.6 kcal/mol
reaction energy: 11.1 ± 0.7 kcal/mol

reactant: C[C@@]12N[C@]1(O)CO2
product: CC1=[NH+][C-](O)CO1
barrier: 35.0 ± 2.1 kcal/mol
reaction energy: 9.3 ± 0.5 kcal/mol

reactant: C[C@@]12N[C@]1(O)CO2
product: CC1(N)OCC1=O
barrier: 42.7 ± 0.5 kcal/mol
reaction energy: -27.9 ± 0.5 kcal/mol

reactant: C[C@@]12N[C@]1(O)CO2
product: CC(=N)C1(O)CO1
barrier: 48.0 ± 0.5 kcal/mol
reaction energy: -21.5 ± 0.5 kcal/mol

reactant: C[C@@]12N[C@]1(O)CO2
product: C=[O+][C-](C)C(=N)O
barrier: 50.0 ± 0.6 kcal/mol
reaction energy: 14.1 ± 0.5 kcal/mol

reactant: C[C@@]12N[C@]1(O)CO2
product: CC1=NC1(O)CO
barrier: 51.0 ± 0.5 kcal/mol
reaction energy: -10.6 ± 0.5 kcal/mol

reactant: C[C@@]12N[C@]1(O)CO2
product: C=C1OCC1(N)O
barrier: 51.1 ± 0.5 kcal/mol
reaction energy: -14.9 ± 0.5 kcal/mol

reactant: O=C1S[C@@H]1[C@H]1CO1
product: S=CC1CO1.[C-]#[O+]
barrier: 27.7 ± 0.5 kcal/mol
reaction energy: 1.2 ± 0.5 kcal/mol

reactant: O=C1S[C@@H]1[C@H]1CO1
product: O=C=C(S)C1CO1
barrier: 46.1 ± 0.5 kcal/mol
reaction energy: 1.5 ± 0.5 kcal/mol

reactant: O=C1S[C@@H]1[C@H]1CO1
product: O=C1OC[C@H]2S[C@@H]12
barrier: 49.8 ± 0.5 kcal/mol
reaction energy: -42.3 ± 0.5 kcal/mol

reactant: O=C1S[C@@H]1[C@H]1CO1
product: O=C(C=S)C1CO1
barrier: 51.9 ± 0.5 kcal/mol
reaction energy: 2.1 ± 0.5 kcal/mol

reactant: O=C1S[C@@H]1[C@H]1CO1
product: O=CC(=S)C1CO1
barrier: 52.2 ± 0.5 kcal/mol
reaction energy: 0.7 ± 0.5 kcal/mol

reactant: O=C1S[C@@H]1[C@H]1CO1
product: O=C1S/C1=C\CO
barrier: 64.3 ± 0.5 kcal/mol
reaction energy: -7.0 ± 0.5 kcal/mol

reactant: COC(Br)N(N)S
product: Br.CO/C=[N+](/N)[S-]
barrier: 34.8 ± 0.5 kcal/mol
reaction energy: 17.7 ± 0.6 kcal/mol

reactant: COC(Br)N(N)S
product: COC(Br)N([NH3+])[S-]
barrier: 35.8 ± 0.5 kcal/mol
reaction energy: 21.6 ± 0.5 kcal/mol

reactant: COC(Br)N(N)S
product: CO/C=[N+](/N)S.[Br-]
barrier: 67.0 ± 0.5 kcal/mol
reaction energy: 19.8 ± 0.7 kcal/mol

reactant: COC(Br)N(N)S
product: CO[C-](Br)N([NH3+])S
barrier: 70.1 ± 0.5 kcal/mol
reaction energy: 66.3 ± 0.5 kcal/mol